Computed activation energies (gas phase, no zero-point energy; relative to separate molecules; closed-shell steps only; from a machine-learned potential)

C[C@@H]1[C@H:2](/C=[CH:1]/C)[Si@:3]1(C)[OH:4] → CC(/[CH:2]=C/[CH2:1]C)[Si:3](C)=[O:4] (rearrangement): broken C2–Si3, O4–H5; formed C1–H5; activation energy 138 ± 3 kJ/mol

C[Si@]1(O)[C@@H:2](/C=[CH:1]/C)[C@H:3]1[CH3:4] → C[Si](O)(/[CH:2]=C/[CH2:1]C)[CH:3]=[CH2:4] (rearrangement): broken C2–C3, C4–H5; formed C1–H5; activation energy 141 ± 3 kJ/mol

C/C=C/[C@H]1[C@@H:1](C)[Si@@:2]1(C)[OH:3] → C/C=C/C([CH2:1]C)[Si:2](C)=[O:3] (rearrangement): broken C1–Si2, O3–H4; formed C1–H4; activation energy 213 ± 3 kJ/mol

C[C@@H]1[C@H](/[CH:2]=[CH:1]/C)[Si@]1(C)[OH:3] → C[C@@H]1[C@H]2[Si@]1(C)[O:3][C@@H:1](C)[CH2:2]2 (rearrangement): broken O3–H4; formed C1–O3, C2–H4; activation energy 295 ± 3 kJ/mol

C[C@H](F)[C@@:1]1([NH2:2])C[C@@H:3]1C#[N:4] → CC(F)[C:1](C[CH:3]=C=[NH:4])=[NH:2] (rearrangement): broken C1–C3, N2–H5; formed N4–H5; activation energy 181 ± 3 kJ/mol

C[C@H:1](F)[C@@:2]1(N)C[C@@H:3]1C#N → C/[C:1](F)=[C:2](\N)C[CH2:3]C#N (rearrangement): broken C1–H4, C2–C3; formed C3–H4; activation energy 257 ± 3 kJ/mol

N#C[C@H]1C[C@]1(N)[C@H:2]([CH3:1])[F:3] → N#C[C@H]1C[C@]1(N)[CH:2]=[CH2:1].[FH:3] (loss of hydrogen fluoride): broken C1–H4, C2–F3; formed F3–H4; activation energy 259 ± 3 kJ/mol

C[C@H](F)[C@]1([NH2:1])[C@@H](C#N)[CH2:2]1 → C[C@H](F)[C@]1([NH3+:1])[C@@H](C#N)[CH-:2]1 ([1,3] hydrogen shift): broken C2–H3; formed N1–H3; activation energy 302 ± 3 kJ/mol

C[C@H:1]([F:2])[C@@:3]1(N)C[C@@H:4]1C#N → C/[CH:1]=[C:3](/N)C[CH:4](C#N)[F:2] (rearrangement): broken C1–F2, C3–C4; formed F2–C4; activation energy 304 ± 9 kJ/mol

C[C@H]1N(C)CCN[C@@H:1]1[CH2:2][Cl:3] → C[C@H]1N(C)CCN[C@:1]1([CH3:2])[Cl:3] (rearrangement): broken C1–H4, C2–Cl3; formed C1–Cl3, C2–H4; activation energy 238 ± 3 kJ/mol

C[N:3]1CCN[C@H](CCl)[C@H:2]1[CH3:1] → C[NH:3]CCNC(CCl)[CH:2]=[CH2:1] (rearrangement): broken C1–H4, C2–N3; formed N3–H4; activation energy 307 ± 3 kJ/mol

C[C@@H]1[C@@H](CCl)[NH:1]C[CH2:2]N1C → C[C@@H]1[C@@H](CCl)[NH2+:1]C[CH-:2]N1C (hydrogen shift): broken C2–H3; formed N1–H3; activation energy 356 ± 3 kJ/mol

C[C@@H]1[C@@H](CCl)NC[CH2:1][N:2]1[CH3:3] → C[C@@H]1[C@@H](CCl)NC[CH:1]=[N:2]1.[CH4:3] (loss of methane): broken C1–H4, N2–C3; formed C3–H4; activation energy 376 ± 9 kJ/mol

C1[C@@H](C[CH:2]=[CH2:1])[C@H]1[OH:3] → C1[C@H]2C[C@H:2]([CH3:1])[O:3][C@@H]12 (rearrangement): broken O3–H4; formed C1–H4, C2–O3; activation energy 234 ± 1 kJ/mol

C1[C@@H](C[CH:2]=[CH2:1])[C@H]1[OH:3] → C1[C@H]2C[CH2:2][CH2:1][O:3][C@@H]12 (rearrangement): broken O3–H4; formed C1–O3, C2–H4; activation energy 282 ± 1 kJ/mol

C=CC[C@@H]1[CH2:1][C@@H:2]1[OH:3] → C=CCC([CH3:1])[CH:2]=[O:3] (rearrangement): broken C1–C2, O3–H4; formed C1–H4; activation energy 292 ± 1 kJ/mol

O[C@@H]1[C@H:3]([CH2:2]C=[CH2:1])[CH2:4]1 → C([CH3:1])=[CH2:2].OC1[CH:3]=[CH:4]1 (loss of propene): broken C2–C3, C4–H5; formed C1–H5; activation energy 292 ± 1 kJ/mol

C=CC[C@@H]1[CH2:1][C@@H:2]1[OH:3] → C=CCC1[CH:1]=[CH:2]1.[OH2:3] (loss of water): broken C1–H4, C2–O3; formed O3–H4; activation energy 347 ± 1 kJ/mol

O=C1C(C(F)(F)F)[CH2:1][C:2](=O)[O:3]1 → O=C(C(C(F)(F)F)[CH:1]=[C:2]=O)[OH:3] (rearrangement): broken C1–H4, C2–O3; formed O3–H4; activation energy 271 ± 3 kJ/mol

O=C1C[CH:1]([C:2](F)(F)[F:3])C(=O)O1 → O=C1C[C:1](=[C:2](F)F)C(=O)O1.[FH:3] (loss of hydrogen fluoride): broken C1–H4, C2–F3; formed F3–H4; activation energy 301 ± 3 kJ/mol

O=C1C[CH:3](C(F)(F)F)[C:2](=O)[O:1]1 → O=C(C[C:3](C(F)(F)F)=[C:2]=O)[OH:1] (rearrangement): broken O1–C2, C3–H4; formed O1–H4; activation energy 303 ± 3 kJ/mol

O=C1C[CH:2]([C:3](F)(F)[F:4])[C:1](=O)O1 → O=C(C[CH:2]=[C:3](F)F)O[C:1](=O)[F:4] (rearrangement): broken C1–C2, C3–F4; formed C1–F4; activation energy 316 ± 3 kJ/mol

O=C1C[CH:2](C(F)(F)F)C(=[O:1])O1 → O=C1C[C:2](C(F)(F)F)=C([OH:1])O1 ([1,3] hydrogen shift): broken C2–H3; formed O1–H3; activation energy 325 ± 3 kJ/mol

O=C1OC(=[O:2])[CH2:1]C1C(F)(F)F → O=C1OC([OH:2])=[CH:1]C1C(F)(F)F ([1,3] hydrogen shift): broken C1–H3; formed O2–H3; activation energy 333 ± 3 kJ/mol

C[S+:4](C)[CH2-:3].O=C1C=CC(=O)[C:2](c2ccco2)=[CH:1]1 → C[S:4]C.O=C1C=CC(=O)[C@:2]2(c3ccco3)[C@H:1]1[CH2:3]2 (exchange): broken C3–S4; formed C1–C3, C2–C3; activation energy 33 ± 5 kJ/mol